Lowest calculated barriers found (gas phase, no zero-point energy; products apart; closed-shell steps only)

CC1=CSNO1
→ C/C([O-])=C/[S+]=N: activation energy 11.3 ± 0.4 kcal/mol   ΔE = -25.7 ± 0.4 kcal/mol  (ring opening)
→ CC1[C]SNO1: activation energy 57.2 ± 0.4 kcal/mol   ΔE = 36.0 ± 0.4 kcal/mol  ([1,2] hydrogen shift)
CNC/C(=C\[SiH3])CN
→ CN1CC(CN)=C[SiH2]1.[H][H]: activation energy 46.7 ± 0.6 kcal/mol   ΔE = -1.7 ± 0.6 kcal/mol  (loss of hydrogen)
→ C=C(CN)CN(C)[SiH3]: activation energy 52.9 ± 0.6 kcal/mol   ΔE = -9.1 ± 0.6 kcal/mol
→ CNCC1(CN)C[SiH2]1: activation energy 63.2 ± 0.6 kcal/mol   ΔE = 10.7 ± 0.6 kcal/mol
→ C[NH+]1CC(CN)[CH-][SiH2]1: activation energy 68.5 ± 0.7 kcal/mol   ΔE = 19.9 ± 0.6 kcal/mol
→ CN1CC1(CN)C[SiH3]: activation energy 71.3 ± 0.6 kcal/mol   ΔE = 10.2 ± 0.6 kcal/mol
→ C=C([CH-][SiH2][NH2+]C)CN: activation energy 83.5 ± 0.6 kcal/mol   ΔE = 10.8 ± 0.6 kcal/mol
CC#CSC(=O)NC
→ CC=C=S.CN=C=O: activation energy 43.5 ± 0.6 kcal/mol   ΔE = 9.1 ± 0.6 kcal/mol
→ CC#CS.CN=C=O: activation energy 50.2 ± 0.6 kcal/mol   ΔE = 20.6 ± 0.6 kcal/mol
→ CC#CS/C(O)=N\C: activation energy 51.4 ± 0.6 kcal/mol   ΔE = 18.4 ± 0.6 kcal/mol  ([1,3] hydrogen shift)
CN(N)COCO
→ OCO.[CH2-][N+](C)=N: activation energy 44.6 ± 0.5 kcal/mol   ΔE = 27.7 ± 0.5 kcal/mol
→ C=O.CN(N)CO: activation energy 50.5 ± 0.5 kcal/mol   ΔE = 15.3 ± 0.5 kcal/mol  (loss of formaldehyde)
→ C=NCOCO.N: activation energy 74.0 ± 0.5 kcal/mol   ΔE = -7.4 ± 0.5 kcal/mol  (loss of ammonia)
→ CN(N)COC=O.[H][H]: activation energy 88.0 ± 0.5 kcal/mol   ΔE = 9.8 ± 0.5 kcal/mol  (loss of hydrogen)
C=C=C1CCON1C
→ C=NOCCC#CC: activation energy 50.0 ± 0.6 kcal/mol   ΔE = 0.6 ± 0.6 kcal/mol
→ C=C=C(CCO)N=C: activation energy 56.9 ± 0.6 kcal/mol   ΔE = -25.8 ± 0.6 kcal/mol
→ C=C1C(=C)N1C.C=O: activation energy 57.3 ± 2.1 kcal/mol   ΔE = 13.2 ± 0.6 kcal/mol  (loss of formaldehyde)
CCC(F)C[BH2-][S+]1CC(S)C1O
→ CC[C@@H](F)CBSC[C@H](S)CO: activation energy 38.9 ± 0.8 kcal/mol   ΔE = -27.3 ± 0.8 kcal/mol
→ CC[C@@H](F)CBS[C@H](O)[C@H](C)S: activation energy 58.3 ± 0.8 kcal/mol   ΔE = -32.9 ± 0.8 kcal/mol
C=C(F)CC(C)N=O
→ C=C(F)CO/N=C/C: activation energy 34.5 ± 0.6 kcal/mol   ΔE = -4.9 ± 0.6 kcal/mol  ([3,3] sigmatropic shift)
→ C=C(F)CO/N=C\C: activation energy 36.8 ± 0.6 kcal/mol   ΔE = -4.5 ± 0.6 kcal/mol  ([3,3] sigmatropic shift)
→ C=C(C)F.C=CN=O: activation energy 55.8 ± 0.6 kcal/mol   ΔE = 22.9 ± 0.6 kcal/mol
→ C=C(F)C/C(C)=N\O: activation energy 64.8 ± 0.6 kcal/mol   ΔE = -17.5 ± 0.6 kcal/mol  ([1,3] hydrogen shift)
CN[C@@]12N=N/C(=N\OC)[C@@H]1O2
→ C/[NH+]=C1N=N/C(=N\OC)C\1[O-]: activation energy 24.2 ± 2.2 kcal/mol   ΔE = 19.3 ± 0.8 kcal/mol  (ring opening)